Computed reactions and their energies (gas phase, no zero-point energy; relative to separate molecules; products apart, ions in contact; ±3 kJ/mol)

reaction, reaction energy (kJ/mol)
CN(C)/C=C/N.NC(F)N1CC1>>CN(C)CC=N.F.N=CN1CC1  54
CN(C)/C=C/N.NC(F)N1CC1>>C[N+](C)(/C=C/N)CC/N=C\N.[F-]  -33
CC(=N)SC(C)(O)CN>>CC(=N)NCC(C)(O)S  -13
CC(=N)SC(C)(O)CN>>CC#N.CC(O)(S)CN  35
CC(=N)SC(C)(O)CN>>C=C=N.CC(O)(S)CN  152
CC(=N)SC(C)(O)CN>>C=C(CN)SC(C)=N.O  89
CC(=N)SC(C)(O)CN>>C.CC(=N)SC(=O)CN  44
C/N=C\CC=O.CN=C=CN=O>>CN=C=C=NOC(O)C/C=N\C  -26
C/N=C\CC=O.CN=C=CN=O>>C=N/C(=C/N=O)C(O)C/C=N\C  -96